Isomers, calculated energies in kcal/mol (gas phase, no zero-point energy; best shapes found; machine-learned potential)

| isomer | energy |
|---|---|
| CC1=NS[C@]2(Br)C[C@H]12 | 0.0 |
| CC1=CCC(Br)=S=N1 | 15.2 ± 0.6 |
| C=C1NS[C@]2(Br)C[C@H]12 | 16.4 ± 0.6 |
| C=C(Br)/C=C(/C)N=S | 28.5 ± 2.1 |
| CC1=N[SH+]C2(Br)[CH-]C12 | 80.3 ± 0.6 |

| isomer | energy |
|---|---|
| O=C(CF)C1CCCO1 | 0.0 |
| O=C(/C=C/CCO)CF | 7.4 ± 0.6 |
| O=C1C[C@H](CCO)[C@H]1F | 10.3 ± 0.6 |
| OC/C=C\C=C(\O)CF | 17.0 ± 0.6 |
| OCCC=C=C(O)CF | 31.9 ± 0.6 |

| isomer | energy |
|---|---|
| CC(=O)CC(O)C#N | 0.0 |
| C=C1CC(O)C(=N)O1 | 7.5 ± 0.6 |
| C/C(O)=C/C(O)C#N | 10.4 ± 0.6 |
| C=C(O)CC(O)C#N | 11.7 ± 0.6 |
| C=C(C)OC(=N)C=O | 21.0 ± 0.6 |
| CC1(O)CC(O)=C=N1 | 69.8 ± 2.1 |

| isomer | energy |
|---|---|
| N#CC1=CSCCC1 | 0.0 |
| CC/C=C(/C#N)C=S | 20.9 ± 0.6 |
| C=C(C#N)CCC=S | 23.5 ± 0.6 |
| C=CCC(C#N)C=S | 28.1 ± 0.6 |